Calculated barriers (gas phase, electronic energies)

O[BH2-][NH+]1CC1Cl
  OBNCCCl   barrier 45 ± 2 kcal/mol
  CC(Cl)NBO   barrier 53 ± 1 kcal/mol

---

CC(C)(F)C[C@@H]1O[C@H]1O
  CC(C)(F)CC(O)C=O   barrier 41 ± 1 kcal/mol
  CC(C)(F)CC(=O)CO   barrier 56 ± 1 kcal/mol
  CC(C)=C[C@@H]1O[C@H]1O.F   barrier 60 ± 1 kcal/mol  (loss of hydrogen fluoride)
  C=C(C)C[C@@H]1O[C@H]1O.F   barrier 60 ± 1 kcal/mol  (loss of hydrogen fluoride)
  CC(C)(F)/C=C/C(O)O   barrier 62 ± 1 kcal/mol
  CC(C)(F)CC(=O)C=O.[H][H]   barrier 65 ± 1 kcal/mol  (loss of hydrogen)
  CC(C)(F)CCC(=O)O   barrier 65 ± 2 kcal/mol